Calculated relative energies of isomers, kcal/mol (electronic energies, gas phase; best shapes found; from a machine-learned potential)

CC1=CC(N)=C(S)C(F)C1 < CC1(F)C=C(N)C(S)=CC1 < CC1C=C(N)C(S)=C(F)C1 < NC1=C(S)[C@H](F)C[C@@H]2C[C@H]12
0.0, 3.5 ± 0.7, 8.1 ± 0.7, 10.9 ± 0.7

O/N=C1/CN(C=S)C=N1 < O=NC1CN(C=S)C=N1 < O=NC1CSC=NC=N1 < [O-]/N=C1/CN(C=S)C=[NH+]1 < C/C(N=O)=N\C=N\C=S < O=NC1=N[C@H]2[C@@H](S)N2C1 < O=NC1=[N+]=CN(C[S-])C1
0.0, 20.0 ± 0.6, 32.2 ± 0.6, 36.0 ± 0.6, 40.7 ± 2.1, 49.2 ± 0.6, 56.4 ± 2.1